Calculated barriers for different R in [R]c1ccco1 with water (addition) (gas phase, no zero-point energy; relative to separate molecules; closed-shell steps only; lowest routes found)

R = oxiranyl: O.c1coc(C2CO2)c1 → O[C@@H]1C=CO[C@H]1[C@@H]1CO1

| R | barrier (kcal/mol) | reaction energy (kcal/mol) |
|---|---|---|
| carboxymethyl | 61.7 ± 0.4 | 3.7 ± 0.4 |
| oxiranyl | 63.7 ± 0.4 | 5.2 ± 0.4 |
| methoxycarbonyl | 64.0 ± 0.4 | 7.4 ± 0.4 |
| cyano | 66.3 ± 0.6 | 7.2 ± 0.6 |
| 4-cyanophenyl | 66.4 ± 1.0 | 8.6 ± 1.0 |